Loss of carbon dioxide, calculated (electronic energies, gas phase; relative to the pair in contact; products in contact; closed-shell steps only; machine-learned potential)

barrier, reaction energy in kcal/mol
O=C(O)CCO.[Cl-] | CCO.O=C=O.[Cl-] | 54.7 ± 0.5 | 6.7 ± 0.5
O=C(O)CC1CCC1.[Cl-] | CC1CCC1.O=C=O.[Cl-] | 58.1 ± 0.6 | 5.6 ± 0.6
CC(=O)CC(=O)O.[Br-] | C=C(C)O.O=C=O.[Br-] | 36.2 ± 0.6 | 10.9 ± 0.6
CC(C)CC(=O)O.[Cl-] | CC(C)C.O=C=O.[Cl-] | 58.5 ± 0.6 | 7.5 ± 0.6
COCCC(=O)O.[Cl-] | CCOC.O=C=O.[Cl-] | 57.1 ± 0.6 | 9.0 ± 0.6
O=C(O)CCF.[Cl-] | CCF.O=C=O.[Cl-] | 40.6 ± 0.5 | -8.1 ± 0.5
O=C(O)Cc1cccs1.[Cl-] | Cc1cccs1.O=C=O.[Cl-] | 52.9 ± 0.7 | 5.0 ± 0.7
C#CCCC(=O)O.[Cl-] | C#CCC.O=C=O.[Cl-] | 53.2 ± 0.6 | 4.7 ± 0.6
CC(=O)CC(=O)O.[Br-] | CC(C)=O.O=C=O.[Br-] | 57.6 ± 0.6 | 2.2 ± 0.6
C=CCCC(=O)O.[Br-] | C=CCC.O=C=O.[Br-] | 51.1 ± 0.6 | -4.9 ± 0.6
CC(C)(C)CC(=O)O.[Br-] | CC(C)(C)C.O=C=O.[Br-] | 64.2 ± 0.7 | 4.3 ± 0.6
O=C(O)Cc1ccc([N+](=O)[O-])cc1.[Br-] | Cc1ccc([N+](=O)[O-])cc1.O=C=O.[Br-] | 52.3 ± 1.0 | 6.1 ± 1.0